Computed reactions and barriers (gas phase, electronic energies; reactants and products apart; ±0.7 kcal/mol)

C[N+](=[CH2:3])[O-:4].[SiH3]C[C:1]#[N:2]>>CN1[CH2:3][N:2]=[C:1](C[SiH3])[O:4]1
formed C1–O4, N2–C3
barrier 15 kcal/mol   reaction energy -23 kcal/mol

C=[N+:3](C)[O-:4].N#C[CH2:1][SiH3:2]>>C=[N:3]C.N#C[CH2:1][O:4][SiH3:2]
broken C1–Si2, N3–O4; formed C1–O4, Si2–O4
barrier 35 kcal/mol   reaction energy -43 kcal/mol

C[N+](=[CH2:3])[O-:4].c1coc(C[C:1]#[N:2])c1>>CN1[CH2:3][N:2]=[C:1](Cc2ccco2)[O:4]1
formed C1–O4, N2–C3
barrier 14 kcal/mol   reaction energy -23 kcal/mol

CC(C)C[C:1]#[N:2].C[N+](=[CH2:3])[O-:4]>>CC(C)C[C:1]1=[N:2][CH2:3]N(C)[O:4]1
formed C1–O4, N2–C3
barrier 15 kcal/mol   reaction energy -23 kcal/mol

CC(C)[CH2:1]C#N.C[N+](=[CH2:2])[O-:3]>>CC(C)[CH:1](C#N)[CH2:2]N(C)[OH:3]
broken C1–H4; formed C1–C2, H4–O3
barrier 43 kcal/mol   reaction energy -20 kcal/mol

CC(C)[CH2:1]C#[N:2].C[N+](=[CH2:3])[O-:4]>>CC(C)[CH:1]=C=[N:2][CH2:3]N(C)[OH:4]
broken C1–H5; formed N2–C3, H5–O4
barrier 51 kcal/mol   reaction energy +10 kcal/mol

C[N+](=[CH2:3])[O-:4].OCCC[C:1]#[N:2]>>CN1[CH2:3][N:2]=[C:1](CCCO)[O:4]1
formed C1–O4, N2–C3
barrier 17 kcal/mol   reaction energy -22 kcal/mol

C[N+](=[CH2:2])[O-:3].N#CCCC[OH:1]>>CN([CH2:2][O:1]CCCC#N)[OH:3]
broken O1–H4; formed O1–C2, H4–O3
barrier 23 kcal/mol   reaction energy -12 kcal/mol